Substituent effects on [R]CNC(=O)CCl (loss of chloromethane), calculated (electronic energies, gas phase; products apart; closed-shell steps only; lowest routes found; ±0.6 kcal/mol)

R = 4-aminophenyl: Nc1ccc(CNC(=O)CCl)cc1 → CCl.Nc1ccc(CN=C=O)cc1

R,barrier relative to R = H / kcal/mol,reaction energy / kcal/mol
H,0.0,18.4
cyano,1.2,20.2
trifluoromethyl,1.2,19.9
4-aminophenyl,0.4,18.8
oxiranyl,2.1,19.0
(R = H: 88.3 kcal/mol)